Calculated reactions and barriers (gas phase, electronic energies; relative to the pair in contact; products in contact; machine-learned potential, ±0.7 kcal/mol)

CC(=O)OC(=O)CC[NH2:1].[NH4+:2]>>CC(=O)OC(=O)CC[NH3+:1].[NH3:2]
broken N2–H3; formed N1–H3
barrier 1.9 kcal/mol   ΔE = 0.3 kcal/mol

C[C:2](OC(=O)[CH2:1][CH2:4]N)=[O:3].[NH4+:5]>>C[C:2]1([OH:3])OC(=O)[CH2:1]1.[NH2+]=[CH2:4].[NH3:5]
broken C1–C4, N5–H6; formed C1–C2, O3–H6
barrier 72.6 kcal/mol   ΔE = 26.5 kcal/mol